[4+2] cycloaddition, calculated (electronic energies, gas phase; relative to separate molecules)

reaction energy, barrier in kcal/mol
- CC1(C=S)[BH2-][OH+]1.COn1cnc(Br)c1 → CON1[C@@H]2C(Br)=N[C@H]1S[C@H]2[C@@]1(C)[BH2-][OH+]1: -12.1 ± 1.0, 13.0 ± 1.0
- C=C(N)/C=C/N.[C-]#[N+]C(=O)SN → NSC(=O)N1[C]CC(N)=CC1N: -15.7 ± 0.8, 15.6 ± 0.8
- F/C=C\C(=S)S.Fc1ccc(Cl)o1 → F/C=C\[C@@]1(S)S[C@@]2(Cl)C=C[C@]1(F)O2: -8.8 ± 0.9, 17.7 ± 0.9
- F/C=C\C(=S)S.Fc1ccc(Cl)o1 → F[C@@H]1[C@H](C(=S)S)[C@]2(Cl)C=C[C@@]1(F)O2: -20.9 ± 0.9, 17.9 ± 0.9
- C#CC(=O)NS.C=NSC=O → O=CSN1C=C=C(NS)OC1: 7.9 ± 0.8, 25.2 ± 0.8
- CSC(=S)C#N.NC1=CSCO1 → CSC1=C=N[C@@]2(N)OCS[C@H]2S1: 8.0 ± 0.8, 25.5 ± 0.9
- FC1C=CC1=S.OCC#CCl → OCC1=C(Cl)[C@@H]2C=C(S1)[C@@H]2F: -21.7 ± 0.8, 25.8 ± 0.8
- BN1C=CC=C1O.N#CC1=NNS1 → BN1[C@@H]2C=C[C@@]1(O)N=C2C1=NNS1: 6.4 ± 0.9, 28.0 ± 0.9
- FC1C=CC1=S.OCC#CCl → OCC1=C(Cl)[C@@H]2C=C(S1)[C@H]2F: -18.9 ± 0.8, 28.0 ± 0.8
- O=c1ccc(O)ns1.O=c1cncno1 → O=C1ON=CN2[C@H]1N1SC(=O)[C@@H]2C=C1O: -0.9 ± 1.1, 29.0 ± 1.1
- C/C=C\CF.CC/C=C/C1=COO1 → CC[C@@H]1C=C2OO[C@@H]2[C@H](CF)[C@@H]1C: -36.2 ± 0.9, 30.4 ± 2.2
- CSC(=S)C#N.NC1=CSCO1 → CSC1=C=N[C@@H]2SCO[C@]2(N)S1: 13.7 ± 0.8, 31.6 ± 0.8